Computed reactions and barriers (gas phase, electronic energies; relative to separate molecules; products apart, ions in contact; ±0.8 kcal/mol)

CN(C)C=[CH2:2].O=C(Cl)CS(=O)(=O)[CH3:1] → C[N+](C)=C[CH3:2].O=C(Cl)CS(=O)([O-])=[CH2:1] (hydrogen transfer between molecules): broken C1-H3; formed H3-C2; barrier 28 kcal/mol, energy change +23 kcal/mol

C=[CH:3]N(C)C.C[S:1](=O)(CC(=O)Cl)=[O:2] → C=[C:3](N(C)C)[S:1](C)(=O)(CC(=O)Cl)[OH:2] (addition): broken C3-H4; formed S1-C3, O2-H4; barrier 89 kcal/mol, energy change +57 kcal/mol

CN(C)[CH:4]=[CH2:3].COCC[C:1](=O)[Cl:2] → COCC[C:1](=O)[CH2:3][CH:4](N(C)C)[Cl:2] (two become one): broken C1-Cl2; formed C1-C3, Cl2-C4; barrier 13 kcal/mol, energy change -21 kcal/mol

CN(C)[CH:4]=[CH2:3].COC[CH2:1]C(Cl)=[O:2] → COC/[CH:1]=C(/Cl)[O:2][CH:4](N(C)C)[CH3:3] (addition): broken C1-H5; formed O2-C4, H5-C3; barrier 25 kcal/mol, energy change +2 kcal/mol

CN(C)[CH:4]=[CH2:3].COC[CH2:1]C(Cl)=[O:2] → COC/[CH:1]=C(\Cl)[O:2][CH2:3][CH2:4]N(C)C (addition): broken C1-H5; formed O2-C3, H5-C4; barrier 54 kcal/mol, energy change +10 kcal/mol

CN(C)[CH:3]=[CH2:2].O=C(Cl)CCO[CH3:1] → CN(C)[CH2:3][CH2:2][CH2:1]OCCC(=O)Cl (addition): broken C1-H4; formed C1-C2, H4-C3; barrier 97 kcal/mol, energy change -21 kcal/mol

CC(=[O:3])[OH:4].FC(F)C[C:1](Cl)=[O:2] → CC([O:3][C:1](Cl)(CC(F)F)[OH:2])=[O:4] (addition): broken O4-H5; formed C1-O3, O2-H5; barrier 13 kcal/mol, energy change -4 kcal/mol

CC(=O)[OH:3].O=[C:1](CC(F)F)[Cl:2] → CC(=O)[O:3][C:1](=O)CC(F)F.[ClH:2] (exchange): broken C1-Cl2, O3-H4; formed C1-O3, Cl2-H4; barrier 14 kcal/mol, energy change +2 kcal/mol

C[C:3](O)=[O:4].FC(F)[CH2:1]C(Cl)=[O:2] → C[C:3](O)([O:2]/C(Cl)=[CH:1]\C(F)F)[OH:4] (addition): broken C1-H5; formed O2-C3, H5-O4; barrier 38 kcal/mol, energy change +23 kcal/mol

O=C(O)[CH3:3].O=[C:1](CC(F)F)[Cl:2] → O=C(O)[CH2:3][C:1](=O)CC(F)F.[ClH:2] (exchange): broken C1-Cl2, C3-H4; formed C1-C3, Cl2-H4; barrier 62 kcal/mol, energy change +1 kcal/mol

FC(F)C[C:1](Cl)=[O:2].O=C(O)[CH3:3] → O=C(O)[CH2:3][C:1](Cl)(CC(F)F)[OH:2] (addition): broken C3-H4; formed C1-C3, O2-H4; barrier 85 kcal/mol, energy change -9 kcal/mol